Hydrogen transfer between molecules, calculated (electronic energies, gas phase; relative to separate molecules; products in contact; closed-shell steps only)

(reaction energy, barrier; kJ/mol)
C=C=C=C(C)S.CNCSNO | C=C=CC(C)=[SH+].CNCS[N-]O | 87 ± 9 | 164 ± 9
CCCC=O.[CH2-][S+](C)C | CC/C=C/[O-].C[S+](C)C | -7 ± 3 | 64 ± 3
C=CO[SiH3].CCOPNC | C/C=[O+]/[SiH3].CCO[P-]NC | 170 ± 9 | 189 ± 9
C/C=C(/F)N=O.C=C=NNSC | C#C/N=[NH+]/SC.CC/C(F)=N/[O-] | 109 ± 9 | 188 ± 9
C=C(S)N=N.FC1CON1 | CC(=[SH+])N=N.FC1CO[N-]1 | 107 ± 9 | 185 ± 9
C1=CN=CC1.CS[C@H]1C[C@H]1N | CS[C@H]1C[C@H]1[NH3+].c1cc[n-]c1 | 24 ± 3 | 70 ± 3
CC1=C2SON(C)N12.FC1=CN=[PH]=C1F | CC1=C2SON(C)[NH+]12.Fc1c[n-]pc1F | 29 ± 5 | 34 ± 4